Loss of hydrogen: 6 computed examples (gas phase, no zero-point energy; products apart; closed-shell steps only)

reaction energy, barrier in kJ/mol
CC([SiH3])(Cl)CCO>>CC1(Cl)CCO[SiH2]1.[H][H]  -44 ± 2  176 ± 2
COC(C)(O)[SiH2]N>>CO[C@@]1(C)O[Si@H]1N.[H][H]  72 ± 2  246 ± 2
CC1(C)CNC[SiH2]O1>>CC1(C)CN2C[SiH]2O1.[H][H]  181 ± 2  310 ± 2
CC(CO)C(S)=C=CS>>C/C(CO)=C1\S\C1=C\S.[H][H]  136 ± 3  320 ± 9
SC1OCC=C1Br>>S=C1OCC=C1Br.[H][H]  70 ± 2  338 ± 2
CCC(C)[SiH3]>>C[C@@H]1[SiH2][C@H]1C.[H][H]  184 ± 2  392 ± 2